Lowest calculated barriers found (gas phase, no zero-point energy; reactants and products apart; from a machine-learned potential)

Reactions of CSN1CC1S.N=CNC#CO
1. CSN1CC1S.N=CNC=C=O; activation energy 4.4 ± 0.8 kcal/mol, reaction energy -24.3 ± 0.8 kcal/mol  (hydrogen shift, carried by another molecule)

Reactions of C=C(COC)CC(C)C
1. C=C(C)CC(C)C.C=O; activation energy 51.8 ± 0.4 kcal/mol, reaction energy +8.1 ± 0.4 kcal/mol  (loss of formaldehyde)
2. C=C(C)COC.C=CC; activation energy 61.1 ± 0.4 kcal/mol, reaction energy +24.3 ± 0.4 kcal/mol  (loss of propene)
3. CO[C@H]1C[C@H]1CC(C)C; activation energy 80.9 ± 0.4 kcal/mol, reaction energy +8.1 ± 0.4 kcal/mol
4. C.C=C(C=O)CC(C)C; activation energy 91.6 ± 2.0 kcal/mol, reaction energy -5.1 ± 0.4 kcal/mol  (loss of methane)
5. COC[C@H]1CC[C@H](C)C1; activation energy 105.9 ± 0.4 kcal/mol, reaction energy -13.8 ± 0.4 kcal/mol

Reactions of CC(=O)SS.OPC(F)N=S
1. CC(O)(SS)S/N=C(/F)PO; activation energy 20.1 ± 2.1 kcal/mol, reaction energy -29.5 ± 2.1 kcal/mol  (addition)
2. CC(OS/N=C(/F)PO)SS; activation energy 32.1 ± 2.2 kcal/mol, reaction energy -13.1 ± 2.1 kcal/mol  (addition)